Hydrogen shift, carried by another molecule, calculated (gas phase, electronic energies; relative to the pair in contact; products in contact; ±2 kJ/mol)

(barrier, reaction energy; kJ/mol)
COCC=O.[Cl-] | CO/C=C\O.[Cl-] | 154 | -7
COCC=O.[Cl-] | CO/C=C/O.[Cl-] | 151 | 4
CC#[O+].CC(=O)Cc1ccccc1 | C=C=O.CC(=[OH+])Cc1ccccc1 | 158 | 42
CS(=O)CC=O.[Br-] | CS(=O)/C=C/O.[Br-] | 132 | 3
O=CCF.O=N[O-] | O/C=C/F.O=N[O-] | 95 | -4